Easiest reactions found, calculated (gas phase, no zero-point energy; products apart; machine-learned potential, ±0.8 kcal/mol)

# CC(=N)C(OCF)C(N)(O)O

| product | barrier (kcal/mol) | reaction energy (kcal/mol) |
|---|---|---|
| C/C(N)=C\OCF.NC(=O)O | 28.6 | 3.2 |
| CC(=N)C(OCF)C(N)=O.O | 42.3 | -1.0 |
| C/C(N)=C\C(N)(O)O.O=CF | 55.1 | 6.1 |
| CC(=N)C(OCF)C(=N)O.O | 56.5 | 14.6 |
| C/C(N)=C(\OCF)C(N)(O)O | 70.8 | 6.7 |